Computed reactions, easiest found (gas phase, electronic energies; products apart; closed-shell steps only)

product, barrier, reaction energy (eV)

CC1(Cl)COCC1=N
CC1=COCC1=N.Cl	2.43 ± 0.03	0.34 ± 0.02  (loss of hydrogen chloride)
C=C1COCC1(N)Cl	3.06 ± 0.02	0.27 ± 0.02
C=C(N)C(C)(Cl)C=O	3.78 ± 0.09	0.01 ± 0.02
CC1=COCC1(N)Cl	3.93 ± 0.09	-0.10 ± 0.02
CC(Cl)COCC#N	4.13 ± 0.03	0.12 ± 0.02
COCC(C)(Cl)C#N	4.31 ± 0.02	0.23 ± 0.02